Calculated reaction energies (gas phase, electronic energies; products apart; closed-shell steps only; ±0.03 eV)

Reactant: CSCOC(=N)CNC(C)=O
Product: CSCOC1=NC(C)(O)NC1
Reaction energy: 0.39 eV

Reactant: CSCOC(=N)CNC(C)=O
Product: C=C=O.CSCOC(=N)CN
Reaction energy: 1.76 eV

Reactant: CSCOC(=N)CNC(C)=O
Product: CC(=O)NC[C]N.CSC=O
Reaction energy: 1.91 eV

Reactant: CSCOC(=N)CNC(C)=O
Product: C.CSCOC(=N)CN=C=O
Reaction energy: 0.72 eV

Reactant: C#CCOC(=N)CCO
Product: C=C=CNC(=O)CCO
Reaction energy: -0.88 eV

Reactant: C#CCOC(=N)CCO
Product: C#CCOC(=C)N.C=O
Reaction energy: 1.34 eV

Reactant: C#CCOC(=N)CCO
Product: C#CCOC1(N)CCO1
Reaction energy: 0.58 eV

Reactant: C#CCOC(=N)CCO
Product: C#CCO.N#CCCO
Reaction energy: 0.47 eV

Reactant: C#CCOC(=N)CCO
Product: C=C1COC(CCO)=N1
Reaction energy: -1.46 eV

Reactant: C#CCOC(=N)CCO
Product: C#CCOC(C)=N.C=O
Reaction energy: 0.78 eV

Reactant: N=C(Cc1ccccc1)OCCC(=O)O
Product: CCOC(=N)Cc1ccccc1.O=C=O
Reaction energy: -0.24 eV

Reactant: N=C(Cc1ccccc1)OCCC(=O)O
Product: N[C]Cc1ccccc1.O=CCC(=O)O
Reaction energy: 2.60 eV

Reactant: N=C(Cc1ccccc1)OCCC(=O)O
Product: O=C(O)CCOC1=NC2CC=CC=C2C1
Reaction energy: 0.95 eV

Reactant: COCOC(=N)CS(C)(=O)=O
Product: COCOC(=N)C=S(C)(=O)O
Reaction energy: 1.72 eV

Reactant: COCOC(=N)CS(C)(=O)=O
Product: COCO/C(N)=C/S(C)(=O)=O
Reaction energy: 0.07 eV

Reactant: COCOC(=N)CS(C)(=O)=O
Product: C=S(=O)(O)CC(=N)OCOC
Reaction energy: 1.99 eV

Reactant: COCOC(=N)CS(C)(=O)=O
Product: COCO.CS(=O)(=O)CC#N
Reaction energy: 0.50 eV

Reactant: COCOC(=N)CS(C)(=O)=O
Product: C=S(C)(=O)OC(=N)OCOC
Reaction energy: 2.14 eV

Reactant: COCOC(=N)CS(C)(=O)=O
Product: C=O.COC(=N)CS(C)(=O)=O
Reaction energy: 0.53 eV